Loss of hydrogen chloride, calculated barrier and reaction energy (gas phase, no zero-point energy; products apart; closed-shell steps only)

barrier, reaction energy in eV
Cl[C@@H]1N[C@@H]2CCC[C@H]1C2>>C1=N[C@@H]2CCC[C@H]1C2.Cl  0.68 ± 0.03  0.76 ± 0.03
NC(Cl)CC(F)F>>Cl.N/C=C/C(F)F  1.52 ± 0.02  0.83 ± 0.02
CC[C@@H](C(N)N)[C@](C)(S)Cl>>CC/C(=C(\C)S)C(N)N.Cl  1.67 ± 0.03  0.55 ± 0.03
CC(F)(Cl)C(=O)O>>CC1(F)OC1=O.Cl  2.05 ± 0.02  1.64 ± 0.02
C[C@@H](Cl)[C@H]1CCP1C>>C/C=C1\CCP1C.Cl  2.43 ± 0.02  0.87 ± 0.02
CC(CCl)C(=C=O)CO>>C=C(C)C(=C=O)CO.Cl  2.54 ± 0.03  0.56 ± 0.03
C#CC(=S)[C@@](C)(F)[C@@H](C)Cl>>C#CC(=S)C(C)(F)C=C.Cl  2.60 ± 0.03  0.87 ± 0.03
NC(F)CCl>>C=C(N)F.Cl  3.23 ± 0.02  0.81 ± 0.02
ClC1CC1>>C1=CC1.Cl  3.43 ± 0.01  1.88 ± 0.01
NC(=O)[C@@H]1C[C@H]1Cl>>Cl.NC(=O)C1C=C1  3.47 ± 0.02  1.86 ± 0.02